Easiest reactions found, calculated (gas phase, no zero-point energy; ±3 kJ/mol)

Reactions of C[C@]1(Br)N=N[C@@H](S)C1=O

| product | barrier (kJ/mol) | reaction energy (kJ/mol) | kind |
|---|---|---|---|
| C[C@]1(Br)N=[NH+][C@@H]([S-])C1=O | 138 | 94 | [1,3] hydrogen shift |
| C[C@]1(Br)N=N[C@H]2S[C@]21O | 170 | 35 |  |
| CC1(Br)N=NC(S)=C1O | 311 | 5 | [1,3] hydrogen shift |